Lowest calculated barriers found (gas phase, electronic energies; relative to separate molecules; products apart, ions in contact; closed-shell steps only)

**CCCC(N)(O)OC(C)=O**
* CC(=O)O.CCCC(N)=O, activation energy 8.4 ± 0.7 kcal/mol, reaction energy -3.0 ± 0.7 kcal/mol
* CCCC(=O)OC(C)=O.N, activation energy 40.2 ± 0.7 kcal/mol, reaction energy 9.0 ± 0.7 kcal/mol
* CCCC(=N)OC(C)=O.O, activation energy 61.7 ± 0.7 kcal/mol, reaction energy 16.4 ± 0.7 kcal/mol
* CCC[C@]1(O)N[C@](C)(O)O1, activation energy 71.8 ± 0.7 kcal/mol, reaction energy 22.9 ± 0.7 kcal/mol
* C=C(O)OC(N)(O)CCC, activation energy 76.8 ± 0.7 kcal/mol, reaction energy 27.6 ± 0.7 kcal/mol
* C=C=O.CCCC(N)(O)O, activation energy 77.4 ± 0.7 kcal/mol, reaction energy 38.7 ± 0.7 kcal/mol
* CCCC(C)=O.NC(=O)O, activation energy 86.5 ± 0.7 kcal/mol, reaction energy 1.1 ± 0.7 kcal/mol
* C.CCCC1(O)NC(=O)O1, activation energy 100.1 ± 0.7 kcal/mol, reaction energy 17.2 ± 0.7 kcal/mol

**C=C(C)P(CCC)C(C)=O**
* C=C=O.CCCP=C(C)C, activation energy 56.8 ± 0.7 kcal/mol, reaction energy 29.1 ± 0.7 kcal/mol
* C=C(C)/P=C(\C)O.C=CC, activation energy 58.3 ± 0.7 kcal/mol, reaction energy 36.3 ± 0.7 kcal/mol
* C#CC.CCC/P=C(\C)O, activation energy 69.3 ± 0.7 kcal/mol, reaction energy 52.5 ± 0.7 kcal/mol
* C=C1COC(C)P1CCC, activation energy 77.7 ± 0.7 kcal/mol, reaction energy 5.8 ± 0.7 kcal/mol
* CC(=O)P1CC(C)C1(C)C, activation energy 94.5 ± 0.7 kcal/mol, reaction energy -3.0 ± 0.7 kcal/mol

**CS(=O)(=O)CC(N)(O)Cl**
* CS(=O)(=O)CC(N)=O.Cl, activation energy 12.4 ± 0.6 kcal/mol, reaction energy -7.3 ± 0.6 kcal/mol
* CS(=O)(=O)CC([NH3+])([O-])Cl, activation energy 37.5 ± 0.6 kcal/mol, reaction energy 10.2 ± 0.6 kcal/mol
* C=S(C)(=O)O.NC(=O)Cl, activation energy 44.9 ± 0.7 kcal/mol, reaction energy 42.8 ± 0.6 kcal/mol
* CS(=O)(O)=CC(N)(O)Cl, activation energy 59.3 ± 0.6 kcal/mol, reaction energy 43.8 ± 0.6 kcal/mol
* C=S(C)(=O)O.N=C(O)Cl, activation energy 61.2 ± 0.7 kcal/mol, reaction energy 59.5 ± 0.6 kcal/mol
* C=S(=O)(O)CC(N)(O)Cl, activation energy 64.4 ± 0.6 kcal/mol, reaction energy 46.3 ± 0.6 kcal/mol

**CC(=O)NCP.FC#CC1OO1**
* C/C(=N/CP)O/C(=C/F)C1OO1, activation energy 55.2 ± 0.8 kcal/mol, reaction energy -24.6 ± 0.8 kcal/mol

**N=CN1COC1(N)Cl**
* Cl.N=CN1COC1=N, activation energy 15.5 ± 0.6 kcal/mol, reaction energy 9.9 ± 0.6 kcal/mol
* C=O.N=C/N=C(/N)Cl, activation energy 40.8 ± 0.6 kcal/mol, reaction energy 4.2 ± 0.6 kcal/mol
* C=NC=N.NC(=O)Cl, activation energy 40.8 ± 0.6 kcal/mol, reaction energy -8.5 ± 0.6 kcal/mol
* C=O.N=C/N=C(\N)Cl, activation energy 40.9 ± 0.6 kcal/mol, reaction energy 1.3 ± 0.6 kcal/mol

**CN(C)CC(N)(O)C(N)=O**
* CN(C)CC(=O)C(N)=O.N, activation energy 44.9 ± 0.7 kcal/mol, reaction energy 14.9 ± 0.7 kcal/mol
* CN(C)CC(N)(O)C(=N)O, activation energy 54.1 ± 0.7 kcal/mol, reaction energy 18.7 ± 0.7 kcal/mol

**CC(=O)NC(N)(O)Cc1cccs1**
* CC(=O)NC(=O)Cc1cccs1.N, activation energy 36.9 ± 0.9 kcal/mol, reaction energy 10.2 ± 0.9 kcal/mol
* CC(N)=O.NC(=O)Cc1cccs1, activation energy 40.4 ± 0.9 kcal/mol, reaction energy 1.6 ± 0.9 kcal/mol
* CC(=O)/N=C(/N)Cc1cccs1.O, activation energy 50.6 ± 0.9 kcal/mol, reaction energy 15.6 ± 0.9 kcal/mol

**CCC(N)C[SiH3]**
* CCC1C[SiH2]N1.[H][H], activation energy 62.6 ± 0.4 kcal/mol, reaction energy 15.0 ± 0.4 kcal/mol
* C/C=C\C[SiH3].N, activation energy 76.7 ± 0.4 kcal/mol, reaction energy 14.8 ± 0.4 kcal/mol
* C/C=C/N.C[SiH3], activation energy 93.8 ± 0.4 kcal/mol, reaction energy 17.9 ± 0.4 kcal/mol
* CCC=N.C[SiH3], activation energy 98.5 ± 0.4 kcal/mol, reaction energy 15.8 ± 0.4 kcal/mol
* CC.N=CC[SiH3], activation energy 104.6 ± 0.4 kcal/mol, reaction energy 17.2 ± 0.4 kcal/mol

**C=CC(C)N(Br)/C(O)=C\C**
* C=C/C(O)=[NH+]/C(C)C=C.[Br-], activation energy 22.0 ± 2.1 kcal/mol, reaction energy -26.5 ± 0.8 kcal/mol
* C=C[C@H](C)/N=C(\O)[C@H](C)Br, activation energy 27.7 ± 2.3 kcal/mol, reaction energy -34.2 ± 0.7 kcal/mol
* C/C=C/CC(C)/C(O)=N/Br, activation energy 29.3 ± 0.7 kcal/mol, reaction energy -25.0 ± 0.7 kcal/mol
* C=CC(C)N(Br)C(=O)CC, activation energy 47.8 ± 0.7 kcal/mol, reaction energy -21.3 ± 0.7 kcal/mol
* C=C=CC.CC/C(O)=N/Br, activation energy 55.3 ± 0.7 kcal/mol, reaction energy 10.4 ± 0.7 kcal/mol

**C=C(O)/C(N)=C(\C)SC**
* CSC1(C)CC(O)=C1N, activation energy 41.5 ± 0.6 kcal/mol, reaction energy 9.1 ± 0.6 kcal/mol
* CS/C(C)=C(\N)C(C)=O, activation energy 55.7 ± 0.6 kcal/mol, reaction energy -10.7 ± 0.6 kcal/mol
* C.C=C(O)C(=N)C(C)=S, activation energy 62.6 ± 0.6 kcal/mol, reaction energy 16.8 ± 0.6 kcal/mol
* C/C(O)=C(/N)C1(C)CS1, activation energy 74.3 ± 0.8 kcal/mol, reaction energy -4.3 ± 0.6 kcal/mol
* C#C/C(N)=C(\C)SC.O, activation energy 84.6 ± 0.6 kcal/mol, reaction energy 28.9 ± 0.6 kcal/mol
* C=C=C(N)C(=C)O.CS, activation energy 86.7 ± 0.6 kcal/mol, reaction energy 39.5 ± 0.6 kcal/mol

**C/C(N)=C(\Cl)C1SC1=N**
* CC(=N)/C(Cl)=C/C(=N)S, activation energy 26.3 ± 0.6 kcal/mol, reaction energy -7.3 ± 0.6 kcal/mol
* C/C(N)=C(\Cl)C=S.[C-]#[NH+], activation energy 41.6 ± 0.7 kcal/mol, reaction energy 11.2 ± 0.6 kcal/mol
* C=C(N)/C(Cl)=C/C(=N)S, activation energy 43.0 ± 0.6 kcal/mol, reaction energy -4.4 ± 0.6 kcal/mol
* C/C(N)=C(\Cl)C(S)=C=N, activation energy 49.6 ± 0.6 kcal/mol, reaction energy 3.8 ± 0.6 kcal/mol
* C/C(N)=C(\Cl)C(S)C#N, activation energy 49.7 ± 0.7 kcal/mol, reaction energy -14.8 ± 0.6 kcal/mol
* C/C(N)=C(\Cl)C(=S)C=N, activation energy 50.3 ± 0.7 kcal/mol, reaction energy -14.5 ± 0.6 kcal/mol
* C=C(Cl)C(C)=[NH2+].N#C[S-], activation energy 51.3 ± 0.6 kcal/mol, reaction energy 0.1 ± 0.6 kcal/mol

**C=CCCC(N)(O)S**
* C=CCCC(N)=O.S, activation energy 24.6 ± 0.6 kcal/mol, reaction energy -5.9 ± 0.6 kcal/mol
* C=CCCC([NH3+])(O)[S-], activation energy 29.4 ± 0.6 kcal/mol, reaction energy 16.1 ± 0.6 kcal/mol
* C=CCCC(N)=S.O, activation energy 35.2 ± 0.6 kcal/mol, reaction energy -2.0 ± 0.6 kcal/mol
* C=CCCC(=O)S.N, activation energy 38.7 ± 0.6 kcal/mol, reaction energy 1.0 ± 0.6 kcal/mol
* C[C@H]1CC[C@](N)(S)O1, activation energy 53.7 ± 0.6 kcal/mol, reaction energy -13.8 ± 0.6 kcal/mol
* C=CCCC(=N)S.O, activation energy 55.9 ± 0.6 kcal/mol, reaction energy 9.4 ± 0.6 kcal/mol
* C[C@H]1CC[C@](O)(S)N1, activation energy 62.3 ± 0.6 kcal/mol, reaction energy -14.2 ± 0.6 kcal/mol